Computed reactions, easiest found (gas phase, no zero-point energy; products apart; closed-shell steps only; from a machine-learned potential, ±0.03 eV)

# C=CC(C#CCl)NN(C)C
  C=C/C(=C\[C]Cl)NN(C)C   barrier 2.35 eV   ΔE = 0.49 eV  ([1,2] hydrogen shift)
  C=C/C(=C/[C]Cl)NN(C)C   barrier 2.54 eV   ΔE = 0.43 eV  ([1,2] hydrogen shift)
  C#C.CN(C)NC=C=CCl   barrier 2.83 eV   ΔE = 1.28 eV  (loss of acetylene)